Isomers, calculated energies in eV (electronic energies, gas phase; best shapes found; machine-learned potential)

CC(C=O)N=[N+]=[N-] < C/C(C=O)=N/N=N < C/C=N\N=N/C=O < C/C(C[O-])=N/[N+]#N
0.00, 0.46 ± 0.02, 0.59 ± 0.02, 1.27 ± 0.02

NC(Br)C(=O)NCF < NC(Br)/C(O)=N\CF < N/C(Br)=C(/O)NCF
0.00, 0.66 ± 0.02, 0.90 ± 0.02

CC1C(=O)SN=C1SO < Cc1c(SO)n[sH+]c1[O-] < CC1C(S[O-])=N[S+]=C1O < CC1=C([O-])[S+]=NC1SO
0.00, 1.28 ± 0.03, 1.72 ± 0.03, 1.91 ± 0.09

C=C1/C(=C\C)[C@@H](C)O[C@H]1C < C=C1/C(=C\C)CCOC1C < C=C/C(=C/C)C(=C)C(C)O < C=CC(C=C)=C(C)C(C)O
0.00, 0.06 ± 0.02, 0.48 ± 0.02, 0.66 ± 0.02

CC1=C[C@@H](F)[C@@H](C)C1 < CC1(C)C=CC(F)C1 < C=CC(F)C=C(C)C < C=CC1(F)CC1(C)C < C=C(C)[C@@H]1[C@H](C)[C@@H]1F
0.00, 0.10 ± 0.02, 0.93 ± 0.02, 1.19 ± 0.02, 1.35 ± 0.02

CNC(=O)C(N)S < CNC(=O)C([NH3+])[S-] < CN/C(O)=C(\N)S < COC(=N)C(N)S < C[NH2+]C(=O)C(N)[S-]
0.00, 0.55 ± 0.02, 0.85 ± 0.02, 0.88 ± 0.02, 1.31 ± 0.02